Lowest calculated barriers found (gas phase, no zero-point energy; products apart; closed-shell steps only)

B(CC1CCC1)c1ccncc1
* C=C.C=CCBc1ccncc1, barrier 67 ± 2 kcal/mol, energy change 21 ± 1 kcal/mol
* C1=C[C@H]2B(CC3CCC3)[C@@H]2C=N1, barrier 72 ± 1 kcal/mol, energy change 65 ± 1 kcal/mol
* CCC/C=C/Bc1ccncc1, barrier 73 ± 1 kcal/mol, energy change -11 ± 1 kcal/mol